Isomers, calculated energies in kcal/mol (electronic energies, gas phase; best shapes found; ±0.8 kcal/mol)

COC[C@@]1(C)CSC[C@@H](C)S1  0.0
COCC(C)CSCC(C)=S  15.7
CO/C=C(\C)CSCC(C)S  18.3
C=CCSCC(C)(S)COC  21.4

N#Cc1ccc(-n2cccc2)cc1  0.0
N#Cc1ccc(C2C=CC=N2)cc1  12.4
C=C=C/C=N/c1ccc(C#N)cc1  41.7